Computed activation energies (gas phase, no zero-point energy)

CN1N[C@H:1]2[C:2](=S)[C@@H]1C[C@H:3]2N>>CN1N[CH:1]=[C:3](N)CC1[CH:2]=S
broken C1–C2, C3–H4; formed C2–H4
barrier 51 ± 1 kcal/mol

CN1[C@@H]2C[C@H](N)[C@H]([NH:1]1)[C:2]2=S>>C[N+]1=[N:1][C@H]2[C@@H](N)C[C@@H]1[C@@H:2]2[S-]
broken N1–H3; formed C2–H3
barrier 54 ± 1 kcal/mol

CN1N[C@@H:1]2C(=S)[C@H]1C[C@@H:2]2[NH2:3]>>CN1N[CH2:1]C(=S)C1C[CH:2]=[NH:3]
broken C1–C2, N3–H4; formed C1–H4
barrier 87 ± 1 kcal/mol

N[C@@H]1C[C@H]2C(=S)[C@@H]1[NH:3][N:2]2[CH3:1]>>N[C@@H]1C[C@H]2C(=S)[C@@H]1[NH:3][CH2:1][NH:2]2
broken C1–H4, N2–N3; formed C1–N3, N2–H4
barrier 94 ± 2 kcal/mol